Easiest reactions found, calculated (electronic energies, gas phase; reactants and products apart; from a machine-learned potential)

O=NC#CC1CNC1
→ C=[NH+]CC=C=C=N[O-]: barrier 1.75 ± 0.09 eV   ΔE 1.13 ± 0.09 eV  (ring opening)
→ C=NCC=C=C=NO: barrier 1.77 ± 0.09 eV   ΔE -0.80 ± 0.02 eV
→ ON=C=C=C1CNC1: barrier 2.47 ± 0.02 eV   ΔE -0.46 ± 0.02 eV  ([1,5] hydrogen shift)
→ N#CC(=O)C1CNC1: barrier 2.77 ± 0.03 eV   ΔE -3.76 ± 0.02 eV  ([1,3] shift of a group)

---

CNC(N)=S.F[Si@@H]1S[C@@H]1Cl
→ CN[Si@H](F)S[C@H](Cl)C(N)=S: barrier 1.15 ± 0.03 eV   ΔE -1.78 ± 0.03 eV

---

CC(N)(O)/C(=C\S)CO
→ C/C(N)=C(/C=S)CO.O: barrier 1.19 ± 0.03 eV   ΔE 0.05 ± 0.03 eV  (loss of water)
→ CC(=N)/C(=C\S)CO.O: barrier 2.48 ± 0.03 eV   ΔE 0.47 ± 0.03 eV  (loss of water)

---

C=C(S)CC=N.O=C1CSC1=S
→ N=C/C=C(\S)CC1(O)CSC1=S: barrier 0.75 ± 0.04 eV   ΔE -0.93 ± 0.04 eV  (addition)
→ N=CCC(=S)CSC1SCC1=O: barrier 0.76 ± 0.04 eV   ΔE -0.73 ± 0.04 eV  (addition)
→ C=C(CC=N)SC(=O)C(=S)SC: barrier 2.17 ± 0.04 eV   ΔE -1.00 ± 0.04 eV
→ N=CCC(S)COC1=CSC1=S: barrier 2.19 ± 0.04 eV   ΔE 0.30 ± 0.04 eV  (addition)

---

C=C(Br)SC.C[SiH]1CS1
→ CS[C@@]1(Br)CSC[Si@@H]1C: barrier 1.74 ± 0.03 eV   ΔE -1.31 ± 0.03 eV

---

CC(/C=N/C=S)CN
→ C/C=C/NC=S.C=N: barrier 1.73 ± 0.03 eV   ΔE 0.64 ± 0.03 eV
→ CC(C=N)CNC=S: barrier 2.24 ± 0.02 eV   ΔE -0.45 ± 0.02 eV

---

CNC1(C)CC=C1OC(=O)F
→ C=C/C(OC(=O)F)=C(\C)NC: barrier 1.21 ± 0.03 eV   ΔE -0.51 ± 0.03 eV  (ring opening)
→ C=N.CC1=C(OC(=O)F)CC1: barrier 2.12 ± 0.03 eV   ΔE 0.74 ± 0.03 eV
→ CN1[C@@](O)(F)OC2=CC[C@]21C: barrier 2.23 ± 0.03 eV   ΔE 0.70 ± 0.03 eV
→ C/C=C(OC(=O)F)\C(C)=N/C: barrier 3.73 ± 0.03 eV   ΔE -0.46 ± 0.03 eV
→ C/C=C(OC(=O)F)\C(C)=N\C: barrier 3.79 ± 0.03 eV   ΔE -0.53 ± 0.03 eV

---

C#CC(Cl)CC.CSCC#CCl
→ CCC(Cl)=C=C/C(=C/Cl)CSC: barrier 1.35 ± 0.04 eV   ΔE -2.34 ± 0.04 eV  (addition)

---

CCC1N(C(C)=O)CC1(C)C
→ C/C=C/C(C)(C)C/N=C(\C)O: barrier 2.29 ± 0.03 eV   ΔE 0.34 ± 0.03 eV
→ C=C(O)N1CC(C)(C)C1CC: barrier 2.89 ± 0.03 eV   ΔE 1.04 ± 0.03 eV  ([1,3] hydrogen shift)
→ C=C([O-])[NH+]1CC(C)(C)C1CC: barrier 3.10 ± 0.03 eV   ΔE 1.63 ± 0.03 eV  ([1,3] hydrogen shift)
→ CC[C@@H]1N2C[C@@]1(C)C[C@@]2(C)O: barrier 3.81 ± 0.04 eV   ΔE 0.99 ± 0.03 eV

---

C=C([C@H](C)N)[C@@H]1O[C@H]1OCl
→ C=C([C@H](C)N)[C@@H](Cl)OC=O: barrier 1.16 ± 0.09 eV   ΔE -2.90 ± 0.03 eV
→ C/C(=C\C(=O)OCl)C(C)N: barrier 2.18 ± 0.03 eV   ΔE -1.76 ± 0.03 eV

---

C=C1CCC1=S.O=C(O)C#CCl
→ O=C(O)C1=C(Cl)SC2=C(CC2)C1: barrier 0.61 ± 0.04 eV   ΔE -2.61 ± 0.04 eV  ([4+2] cycloaddition)
→ C=C1CC=C1S/C(Cl)=C/C(=O)O: barrier 1.25 ± 0.04 eV   ΔE -1.68 ± 0.04 eV  (addition)
→ CC1(OC(=O)C#CCl)CCC1=S: barrier 1.95 ± 0.04 eV   ΔE -0.74 ± 0.04 eV  (addition)

---

C/C=C\C(Br)SS
→ Br.C=C/C=C/SS: barrier 1.45 ± 0.02 eV   ΔE 0.73 ± 0.02 eV  (loss of hydrogen bromide)